Loss of ammonia: 6 computed examples (electronic energies, gas phase; products apart; closed-shell steps only; ±0.5 kcal/mol)

barrier, reaction energy in kcal/mol
- CC/C(C)=C(\Cl)CC(N)O → CC/C(C)=C(\Cl)CC=O.N: 43.3, +12.9
- CC(C)/C=N/N → CC(C)C#N.N: 60.1, -21.4
- C[Si](C)(C)/C=N/N → C[Si](C)(C)C#N.N: 60.2, -30.3
- CCNC(C)(N)C=N → CC/N=C(\C)C=N.N: 55.5, +9.0
- CP(C)/C=N/N → CP(C)C#N.N: 57.5, -23.6
- NC[C@@H]1CN=CC[C@@H]1O → C=C1CN=CCC1O.N: 74.2, +17.0